[3,3] sigmatropic shift, calculated reaction energy and barrier (electronic energies, gas phase; closed-shell steps only; from a machine-learned potential)

(reaction energy, barrier; kcal/mol)
- C=NCC=C=O → C#COCN=C: 38 ± 1, 56 ± 1
- F[C@@]1(Cl)ON=C[C@@H]2SC=C21 → O=N[C@H]1[C@@H]2S[C@H]1/C2=C(/F)Cl: 53 ± 1, 74 ± 2
- C=C(N)C(C)CC(C)=S → C=C(C)SC/C(N)=C/C: 3 ± 1, 27 ± 1
- C=CC(C)OC(=N)C1NN1 → C/C=C/CNC(=O)C1NN1: -17 ± 1, 41 ± 1
- C=C(N)SC(=C=C=O)CC → CCC#CC(=O)CC(N)=S: -16 ± 1, 19 ± 1
- C[C@]1(C=C=O)C(=O)[C@@]1(C)N=O → CC1=CC(=O)O/C1=C(/C)N=O: -53 ± 1, 8 ± 1
- BrC#CO[C@@H]1C2=C[C@@H]21 → O=C=C(Br)[C@H]1C2=C[C@H]21: -44 ± 1, 8 ± 1
- C=C=CONC(=C)CC → C=C(C=O)CC(=N)CC: -75 ± 1, 17 ± 1
- ClCC1=NOC=CCO1 → C=CC1ON1C(=O)CCl: 5 ± 1, 32 ± 1
- C=C=C1ONC=C1C(C)F → C=C1C(=O)[C@@]1(C=N)[C@H](C)F: -16 ± 1, 27 ± 2